Isomers, calculated energies in kJ/mol (gas phase, no zero-point energy; best shapes found)

| isomer | energy |
|---|---|
| C=N/C=C(\C)CC(C)F | 0 |
| C=C(/C=N\C)CC(C)F | 29 ± 3 |
| C[C@H](F)C[C@]1(C)C=NC1 | 35 ± 3 |

| isomer | energy |
|---|---|
| C=CC(Cl)(CC)SC | 0 |
| CS[C@]1(Cl)CC[C@H]1C | 2 ± 2 |
| C=CCCC(Cl)SC | 6 ± 2 |

| isomer | energy |
|---|---|
| CSS/N=C(\C)CCC#N | 0 |
| CSSN1N=CCC=C1C | 94 ± 3 |
| CSS[NH+]1[N-]C=CC=C1C | 257 ± 3 |
| CSS[N-]/C(C)=C\CC#[NH+] | 286 ± 9 |

| isomer | energy |
|---|---|
| CC(=O)C1CCN=C1C | 0 |
| C=N/C(C)=C(\C)C(C)=O | 92 ± 3 |
| CC(=O)C1CC=[NH+][C-]1C | 169 ± 3 |

| isomer | energy |
|---|---|
| CC1COC(=O)OC1 | 0 |
| O=C1CC(CO)CO1 | 1 ± 1 |
| O[C@@]12C[C@@H](CO1)CO2 | 54 ± 1 |
| O=C(O)CC1COC1 | 78 ± 1 |
| OCC1C=C(O)OC1 | 94 ± 1 |

| isomer | energy |
|---|---|
| NC1C=CC(=S)C1 | 0 |
| NC1=CC=C(S)C1 | 1 ± 2 |
| NSC1=CC=CC1 | 37 ± 2 |
| S=C1C[C@H]2N[C@H]2C1 | 64 ± 2 |
| CC(=S)/C=C\C=N | 67 ± 2 |
| C=C1SC1/C=C\N | 105 ± 2 |
| [NH3+]C1C=CC([S-])=C1 | 171 ± 2 |
| NC1C=C=C(S)C1 | 261 ± 2 |